Lowest calculated barriers found (electronic energies, gas phase; products apart)

CCOC(Cl)(C#CCO)CN

| product | barrier (kJ/mol) | reaction energy (kJ/mol) |
|---|---|---|
| CCO/C(C#CCO)=C\N.Cl | 155 ± 3 | 51 ± 3 |
| CC=O.NCC(Cl)=C=CCO | 224 ± 3 | 34 ± 3 |
| CCOC(=C=C(Cl)CN)CO | 310 ± 3 | -1 ± 3 |
| CCOC1(Cl)C=C(CO)NC1 | 337 ± 9 | -130 ± 3 |
| C#CC(Cl)(CN)OCC.C=O | 379 ± 3 | 87 ± 3 |

CC(=C=CN)OC1CCO1

| product | barrier (kJ/mol) | reaction energy (kJ/mol) |
|---|---|---|
| CC#CCN.O=C1CCO1 | 179 ± 3 | -33 ± 3 |
| CC#C[C]N.O=CCCO | 238 ± 3 | 130 ± 3 |
| C=C.CC(=C=CN)OC=O | 244 ± 3 | -5 ± 3 |
| CC(=O)/C(=C/N)C1CCO1 | 251 ± 3 | -152 ± 3 |

C/N=C1\[C@H](C)[C@H]1F

| product | barrier (kJ/mol) | reaction energy (kJ/mol) |
|---|---|---|
| C=N/C(=C\F)CC | 200 ± 9 | -89 ± 2 |
| C=C/C(=C\F)NC | 319 ± 2 | -82 ± 2 |